Loss of carbon dioxide: 8 computed examples (electronic energies, gas phase; products apart, ions in contact; closed-shell steps only)

(barrier, reaction energy; kcal/mol)
O=CC(C(O)=[OH+])[N+](=O)[O-] → O=C=O.O=[N+](O)/C=C/O: 24.2 ± 0.6, -20.0 ± 0.6
O=C(O)C1CCC1=O → O=C=O.OC1=CCC1: 31.3 ± 0.3, 9.7 ± 0.3
CCCCCSC(=O)O → CCCCCS.O=C=O: 43.1 ± 0.6, -2.8 ± 0.6
CN(COC1=CC1)C(=O)O → CNCOC1=CC1.O=C=O: 44.5 ± 0.7, 3.8 ± 0.7
O=C(O)C1CCC1=O → CCC=C=O.O=C=O: 65.5 ± 0.3, -3.6 ± 0.3
O=C(F)OCF → FCF.O=C=O: 71.4 ± 0.4, -10.9 ± 0.4
O=C(O)CC1CCC1=O → CC1CCC1=O.O=C=O: 76.9 ± 0.4, -4.8 ± 0.4
CC(=O)[NH2+]CC(=O)O → C[NH2+]C(C)=O.O=C=O: 83.8 ± 0.6, -12.3 ± 0.6